Isomers, calculated energies in kJ/mol (gas phase, electronic energies; best shapes found; from a machine-learned potential, ±2 kJ/mol)

| isomer | energy |
|---|---|
| C=C(F)CC=O | 0 |
| C=C(F)/C=C/O | 14 |
| FC1=CCOC1 | 26 |

| isomer | energy |
|---|---|
| CO/C=[O+]/C(F)(F)F | 0 |
| C[O+](C=O)C(F)(F)F | 85 |
| C[OH+][C]OC(F)(F)F | 243 |